Calculated reaction energies (gas phase, electronic energies; products apart; ±0.02 eV)

**S=C1CCOC(=S)O1**

| product | reaction energy (eV) |
|---|---|
| C=C.O=C=S.O=C=S | -0.99 |
| C=CC(=S)OC(=O)S | -0.09 |
| S=C1OCC=C(S)O1 | 0.40 |
| C=CC(=S)OC(O)=S | 0.23 |
| O=CCC(=S)OC=S | 0.46 |